Easiest reactions found, calculated (electronic energies, gas phase; products apart)

BC=C=C(C)CCCl
→ BCl.C#CC1(C)CC1: barrier 1.90 ± 0.03 eV   reaction energy +0.51 ± 0.03 eV
→ BC=C=C(C)C=C.Cl: barrier 2.64 ± 0.02 eV   reaction energy +0.67 ± 0.02 eV
→ BCC1=C(C)CC1Cl: barrier 3.46 ± 0.02 eV   reaction energy -0.15 ± 0.02 eV

---

C/C=C(\C#CCC)SN
→ C=CC(=C=CCC)SN: barrier 2.20 ± 0.03 eV   reaction energy +0.18 ± 0.03 eV
→ CCC(=C=C1CC1)SN: barrier 3.45 ± 0.03 eV   reaction energy +0.94 ± 0.03 eV
→ C/C=C(\C=C1CC1)SN: barrier 3.76 ± 0.09 eV   reaction energy +0.36 ± 0.03 eV

---

CCC1(OC)N=CC1=O
→ CC/C(=N\C=C=O)OC: barrier 1.47 ± 0.03 eV   reaction energy -0.37 ± 0.03 eV
→ C=O.CCC1=NCC1=O: barrier 2.10 ± 0.03 eV   reaction energy +0.48 ± 0.03 eV
→ C=C.COC1=NCC1=O: barrier 2.61 ± 0.03 eV   reaction energy +0.88 ± 0.03 eV